Easiest reactions found, calculated (gas phase, electronic energies; products apart; closed-shell steps only; ±0.6 kcal/mol)

Reactions of CO/C=N\C=N\OC
  CON(C)/C=N\C=O   ΔE -11 kcal/mol, barrier 67 kcal/mol  ([1,5] shift of a group)
  C.CON=C=NC=O   ΔE 12 kcal/mol, barrier 72 kcal/mol  (loss of methane)


Reactions of CCOC(OC)C(N)=S
  CCOC(OC)C(=N)S   ΔE 13 kcal/mol, barrier 42 kcal/mol  ([1,3] hydrogen shift)
  C=O.CCO/C=C(\N)S   ΔE 31 kcal/mol, barrier 54 kcal/mol  (loss of formaldehyde)
  C=C.COC(O)C(N)=S   ΔE 18 kcal/mol, barrier 68 kcal/mol  (loss of ethylene)
  CO[C@H]1OCC[C@]1(N)S   ΔE 0 kcal/mol, barrier 75 kcal/mol


Reactions of C=C[C@H](F)S[C@@H](C)F
  C/C=C/F.CC(F)=S   ΔE 13 kcal/mol, barrier 42 kcal/mol
  C=CSC(F)C=C.F   ΔE 16 kcal/mol, barrier 57 kcal/mol  (loss of hydrogen fluoride)
  CC(F)S/C=C\CF   ΔE 0 kcal/mol, barrier 62 kcal/mol  ([1,3] shift of a group)
  CC=S.F/C=C/CF   ΔE 24 kcal/mol, barrier 63 kcal/mol
  C=C=CSC(C)F.F   ΔE 24 kcal/mol, barrier 70 kcal/mol  (loss of hydrogen fluoride)
  C=CC(F)S.C=CF   ΔE 26 kcal/mol, barrier 78 kcal/mol
  C[C@H]1[C@H](F)S[C@@]1(C)F   ΔE -12 kcal/mol, barrier 91 kcal/mol